Computed reactions and their energies (gas phase, electronic energies; relative to separate molecules; ±2 kJ/mol)

C=CC(=[CH2:3])[CH3:4].COCC[C:1](O)=[O:2]>>C=CC([CH2:3][C:1](O)(CCOC)[OH:2])=[CH2:4]
broken C4–H5; formed C1–C3, O2–H5
energy change +3 kJ/mol